Computed activation energies (gas phase, electronic energies; from a machine-learned potential, ±0.5 kcal/mol)

**C=C(Cl)CC=N**
→ C#N.C=C(C)Cl: barrier 42 kcal/mol
→ C=C=CC=N.Cl: barrier 71 kcal/mol
→ Cl[C@@]12CN[C@@H]1C2: barrier 74 kcal/mol
→ C#CCC=N.Cl: barrier 74 kcal/mol
→ C=C(Cl)/C=C/N: barrier 87 kcal/mol
→ ClC1CC=NC1: barrier 94 kcal/mol